Calculated reaction energies (electronic energies, gas phase; products apart; ±0.7 kcal/mol)

reactant: CC[C:2](C#CCl)(C=[CH2:1])[O:3][CH3:4]
product: CC/[C:2](C#CCl)=C/[CH3:1].[O:3]=[CH2:4]
bonds: broken C2–O3, C4–H5; formed C1–H5
reaction energy: 3.9 kcal/mol

reactant: C=C[C:1](C#[C:2]Cl)(CC)[O:3][CH3:4]
product: C=C[C:1](=C=[CH:2]Cl)CC.[O:3]=[CH2:4]
bonds: broken C1–O3, C4–H5; formed C2–H5
reaction energy: -0.2 kcal/mol

reactant: C=C[C:1](C#[C:2]Cl)(OC)[CH2:3][CH3:4]
product: C=C[C:1](=C=[CH:2]Cl)OC.[CH2:3]=[CH2:4]
bonds: broken C1–C3, C4–H5; formed C2–H5
reaction energy: 14.7 kcal/mol

reactant: CO[C:2](C#CCl)(C=[CH2:1])[CH2:3][CH3:4]
product: CO/[C:2](C#CCl)=C/[CH3:1].[CH2:3]=[CH2:4]
bonds: broken C2–C3, C4–H5; formed C1–H5
reaction energy: 21.1 kcal/mol

reactant: C=C[C:1](C#CCl)([CH2:2]C)[O:3]C
product: C=C/[C:1](C#CCl)=[CH:2]\C.C[OH:3]
bonds: broken C1–O3, C2–H4; formed O3–H4
reaction energy: 10.6 kcal/mol

reactant: C=CC(C[CH3:3])([C:1]#[C:2]Cl)[O:4]C
product: C=C[C@]12C[CH2:3][C@@H:2](Cl)[C-:1]1[O+:4]2C
bonds: broken C3–H5; formed C1–O4, C2–C3, C2–H5
reaction energy: 31.9 kcal/mol